Ring closure (ring of 4), calculated reaction energy and barrier (electronic energies, gas phase)

(reaction energy, barrier; kcal/mol)
B/C=C/N=C/C | B[C@@H]1C=N[C@H]1C | +15 ± 1 | 38 ± 1
C=NC(C)=C=CO | CC1=NC/C1=C\O | -14 ± 1 | 28 ± 1
O=NC(=S)/N=C1\CCO1 | O=NC1=NC2(CCO2)S1 | +17 ± 2 | 21 ± 2
CCC(C)/C=N/C=N | CC[C@@H](C)[C@@H]1N=CN1 | +13 ± 1 | 35 ± 1
CCC(/C=C\F)=C\F | CCC1=C[C@@H](F)[C@H]1F | +7 ± 1 | 45 ± 1
C=C(C)/C=C/CCC | CCCC1C=C(C)C1 | +10 ± 1 | 46 ± 1